Calculated start, saddle point and product (gas phase, electronic energies; machine-learned potential, ±0.7 kcal/mol)

C=C=C1CP(O)C(CC)=C=N1 → C=CC12CP(O)/C(=C/C)C1=N2

21
reactant, positions in Å
C 0.651 3.583 1.257
C 0.975 2.365 0.902
C 1.309 1.163 0.522
C 1.794 0.751 -0.859
P 0.837 -0.601 -1.711
O -0.487 0.287 -2.156
C 0.031 -1.417 -0.237
C -1.267 -2.154 -0.382
C -1.951 -2.388 0.958
C 0.564 -0.827 0.802
N 1.327 -0.020 1.356
H -0.359 3.950 1.133
H 1.382 4.253 1.690
H 1.789 1.589 -1.557
H 2.821 0.393 -0.761
H -0.704 0.102 -3.072
H -1.925 -1.579 -1.037
H -1.083 -3.108 -0.879
H -1.318 -2.982 1.617
H -2.893 -2.915 0.823
H -2.157 -1.439 1.454

21
transition state, 46.7 kcal/mol above the reactant
C -0.686 2.356 0.915
C -0.012 1.269 0.563
C 1.302 0.817 0.456
C 1.890 0.652 -0.921
P 1.432 -1.052 -1.614
O 0.230 -0.610 -2.652
C 0.407 -1.431 -0.105
C -0.992 -1.162 -0.067
C -1.790 -1.495 1.171
C 1.166 -1.033 0.935
N 1.873 -0.140 1.469
H -1.765 2.382 0.848
H -0.182 3.244 1.269
H 1.480 1.388 -1.611
H 2.976 0.743 -0.894
H 0.292 -1.134 -3.453
H -0.776 0.246 0.101
H -1.515 -1.293 -1.009
H -1.997 -2.565 1.221
H -2.743 -0.968 1.166
H -1.251 -1.213 2.075

21
product, -10.1 kcal/mol relative to the reactant
C -0.413 2.955 1.413
C -0.148 2.400 0.231
C 0.629 1.166 0.054
C 1.444 0.870 -1.199
P 0.657 -0.645 -1.955
O -0.710 0.145 -2.458
C 0.064 -1.282 -0.314
C -0.391 -2.511 -0.058
C -0.907 -2.972 1.264
C 0.260 -0.139 0.561
N 1.154 0.384 1.297
H -1.012 3.850 1.486
H -0.033 2.518 2.327
H 1.443 1.666 -1.942
H 2.476 0.632 -0.932
H -1.138 -0.348 -3.161
H -0.516 2.853 -0.683
H -0.394 -3.230 -0.872
H -0.338 -3.834 1.612
H -1.948 -3.288 1.181
H -0.840 -2.185 2.012

Changing bonds at start, saddle and product (Å; atoms numbered as listed): C8-H17 1.09, 1.43, 5.40; C2-H17 5.27, 1.36, 1.08; C3-C10 2.14, 1.92, 1.45


C[C@]1(Br)NC[C@@H]2C(=O)[C@@]21F → Br.CC1=NC[C@@H]2C(=O)[C@]12F (loss of hydrogen bromide)

17
reactant, positions in Å
C -0.173 2.015 0.563
C -0.413 0.544 0.343
Br -2.350 0.176 0.862
N 0.474 -0.302 1.043
C 0.377 -1.661 0.511
C 0.252 -1.413 -0.976
C 1.067 -0.317 -1.544
O 2.010 -0.020 -2.215
C -0.283 0.062 -1.081
F -1.219 0.470 -1.957
H -0.887 2.602 -0.007
H -0.278 2.263 1.617
H 0.840 2.253 0.235
H 0.400 -0.229 2.046
H -0.505 -2.191 0.880
H 1.275 -2.222 0.759
H -0.088 -2.199 -1.637

17
transition state, 19.4 kcal/mol above the reactant
C -0.312 2.044 0.571
C 0.017 0.659 0.198
Br -2.518 -0.338 1.651
N 0.368 -0.273 1.015
C 0.372 -1.621 0.449
C 0.313 -1.375 -1.048
C 1.291 -0.466 -1.657
O 2.275 -0.329 -2.312
C 0.024 0.169 -1.196
F -0.846 0.740 -2.037
H -1.242 2.312 0.073
H -0.450 2.132 1.643
H 0.478 2.707 0.215
H 0.152 -0.157 2.002
H -0.531 -2.108 0.820
H 1.271 -2.158 0.744
H -0.165 -2.107 -1.686

17
product, 7.7 kcal/mol relative to the reactant
C -0.420 1.982 0.400
C -0.159 0.569 0.022
Br -0.969 0.082 3.948
N -0.197 -0.415 0.834
C 0.063 -1.681 0.153
C 0.379 -1.350 -1.300
C 1.474 -0.412 -1.622
O 2.586 -0.284 -2.036
C 0.157 0.200 -1.397
F -0.539 0.855 -2.355
H -1.249 2.371 -0.190
H -0.659 2.051 1.457
H 0.453 2.595 0.176
H -0.598 -0.197 2.563
H -0.815 -2.321 0.250
H 0.899 -2.184 0.636
H 0.092 -2.028 -2.094

Bond lengths, start to saddle to product (Å; atoms in order): C2-Br3 2.04, 3.09, 4.04; N4-H14 1.01, 1.02, 1.79; Br3-H14 3.02, 2.70, 1.46


CC1=C(Cl)N(N)O1 → CC(=O)/C(Cl)=N/N (ring opening)

12
reactant, positions in Å
C -0.737 -1.403 -1.356
C -0.089 -0.437 -0.456
O 0.839 -0.799 0.501
N 1.101 0.761 0.680
N 0.780 1.190 1.925
C 0.013 0.880 -0.265
Cl -0.577 2.325 -0.911
H -1.328 -2.122 -0.790
H 0.015 -1.950 -1.922
H -1.390 -0.878 -2.049
H -0.104 0.828 2.266
H 1.543 1.023 2.564

12
transition state, 1.1 kcal/mol above the reactant
C -0.732 -1.413 -1.415
C -0.045 -0.574 -0.409
O 0.809 -1.073 0.488
N 1.132 0.759 0.748
N 0.821 1.232 1.917
C 0.017 0.744 -0.168
Cl -0.673 2.171 -0.797
H -1.354 -2.163 -0.929
H 0.011 -1.930 -2.021
H -1.354 -0.796 -2.060
H -0.135 1.184 2.246
H 1.569 1.275 2.589

12
product, -59.8 kcal/mol relative to the reactant
C -0.633 -1.371 -1.542
C 0.310 -1.051 -0.416
O 1.207 -1.789 -0.086
N 0.947 0.621 1.199
N 0.805 1.809 1.802
C 0.117 0.251 0.310
Cl -1.281 1.226 -0.105
H -1.661 -1.407 -1.184
H -0.348 -2.331 -1.961
H -0.584 -0.597 -2.306
H -0.124 2.209 1.808
H 1.310 1.848 2.669

Bond lengths, start to saddle to product (Å; atoms in order): O3-N4 1.59, 1.88, 2.74